Calculated barriers for different R in [R]c1ccccn1 with hydroxide (hydrogen transfer between molecules) (electronic energies, gas phase; relative to the pair in contact; lowest routes found; machine-learned potential, ±0.7 kcal/mol)

R = fluoromethyl: FCc1ccccn1.[OH-] → FCC1=C=CC=C[N-]1.O

barrier, kcal/mol
Cc1ccccn1.[OH-] → CC1=C=CC=C[N-]1.O: 4.9
C#Cc1ccccn1.[OH-] → C#CC1=C=CC=C[N-]1.O: 5.0
[OH-].[SiH3]c1ccccn1 → O.[SiH3]C1=C=CC=C[N-]1: 5.0
FCc1ccccn1.[OH-] → FCC1=C=CC=C[N-]1.O: 5.7
C=CCc1ccccn1.[OH-] → C=CCC1=C=CC=C[N-]1.O: 7.0
[OH-].c1ccc(C2CCC2)nc1 → C1=CC=C[N-]C=1C1CCC1.O: 7.5
COc1ccc(-c2ccccn2)cc1.[OH-] → COc1ccc(C2=C=CC=C[N-]2)cc1.O: 7.5
C[Si](C)(C)c1ccccn1.[OH-] → C[Si](C)(C)C1=C=CC=C[N-]1.O: 8.0
CC(=O)c1ccccn1.[OH-] → CC(=O)C1=C=CC=C[N-]1.O: 8.5
NCc1ccccn1.[OH-] → NCC1=C=CC=C[N-]1.O: 9.4